Computed reactions, easiest found (gas phase, no zero-point energy; reactants and products apart; closed-shell steps only; machine-learned potential)

{
  "reactant": "CN(C)C(OCN)SN",
  "reactions_kcal_mol": [
    {
      "product": "CN(C)C=S=N.NCO",
      "reaction_energy": 32,
      "barrier": 41,
      "error": 1
    },
    {
      "product": "CN(C)CN.NSC=O",
      "reaction_energy": 3,
      "barrier": 52,
      "error": 1
    },
    {
      "product": "C=N.CN(C)C(O)SN",
      "reaction_energy": 16,
      "barrier": 54,
      "error": 1
    }
  ]
}

* * *

{
  "reactant": "C/C=C\\SCO.C=C=C(O)[SiH3]",
  "reactions_kcal_mol": [
    {
      "product": "C=C(C(=O)[SiH3])C(CC)SCO",
      "reaction_energy": -43,
      "barrier": 31,
      "error": 1,
      "type": "addition"
    },
    {
      "product": "C=CC(C/C=C(\\O)[SiH3])SCO",
      "reaction_energy": -33,
      "barrier": 42,
      "error": 1,
      "type": "addition"
    }
  ]
}

* * *

{
  "reactant": "C[C@H]1/C(=C\\F)S[C@](C)(S)N1C",
  "reactions_kcal_mol": [
    {
      "product": "CC1/C(=C\\F)SC(C)([S-])[NH+]1C",
      "reaction_energy": 14,
      "barrier": 30,
      "error": 1,
      "type": "[1,3] hydrogen shift"
    },
    {
      "product": "C.CC1/C(=C\\F)SC(=S)N1C",
      "reaction_energy": -5,
      "barrier": 83,
      "error": 2,
      "type": "loss of methane"
    }
  ]
}

* * *

{
  "reactant": "C/C=C(\\CC)C(C)[SiH3]",
  "reactions_kcal_mol": [
    {
      "product": "C.C=CC(=C)C(C)[SiH3]",
      "reaction_energy": 19,
      "barrier": 81,
      "error": 2,
      "type": "loss of methane"
    }
  ]
}

* * *

{
  "reactant": "CC(C)=C=C1CCC(C)C1",
  "reactions_kcal_mol": [
    {
      "product": "C=CCCC(=C)C=C(C)C",
      "reaction_energy": 8,
      "barrier": 61,
      "error": 1
    }
  ]
}

* * *

{
  "reactant": "C[C@H]1C[C@](C)(Cl)C1=O",
  "reactions_kcal_mol": [
    {
      "product": "C=C(C)Cl.CC=C=O",
      "reaction_energy": 27,
      "barrier": 53,
      "error": 1,
      "type": "retro-[2+2] cycloaddition"
    },
    {
      "product": "C=C1CC(C)C1=O.Cl",
      "reaction_energy": 20,
      "barrier": 58,
      "error": 1,
      "type": "loss of hydrogen chloride"
    },
    {
      "product": "CC1=CC(C)C1=O.Cl",
      "reaction_energy": 18,
      "barrier": 61,
      "error": 1,
      "type": "loss of hydrogen chloride"
    },
    {
      "product": "C=C(Cl)C(=O)C(C)C",
      "reaction_energy": 0,
      "barrier": 67,
      "error": 2
    },
    {
      "product": "C[C@@]1(C=O)C[C@]1(C)Cl",
      "reaction_energy": 8,
      "barrier": 72,
      "error": 1
    },
    {
      "product": "CC1=C(O)C(C)(Cl)C1",
      "reaction_energy": 10,
      "barrier": 78,
      "error": 1
    },
    {
      "product": "C=CCC(C)(Cl)C=O",
      "reaction_energy": 5,
      "barrier": 80,
      "error": 1
    }
  ]
}